Loss of hydrogen sulfide, calculated barrier and reaction energy (gas phase, no zero-point energy; products apart; closed-shell steps only; machine-learned potential, ±3 kJ/mol)

(barrier, reaction energy; kJ/mol)
C=C/C(=C(\C)S)C(O)S>>C=C/C(=C\O)C(C)=S.S  110  +55
C=C/C(=C(\C)S)C(O)S>>C=C/C(C=O)=C(\C)S.S  159  +26
C/C=C(/C)C(O)S>>C/C=C(/C)C=O.S  165  +33
C[C@H]1N=C1OCC[C@@H](O)S>>CC1N=C1OCCC=O.S  204  +52
CC1=C(Cl)[C@H](S)[C@@H](N)C1>>CC1=CC(N)C=C1Cl.S  224  +88
C[C@H]1[C@H](S)OCC[C@@]1(C)O>>CC1=COCCC1(C)O.S  226  +67
CC(ON)C(N)(N)S>>CC(ON)C(=N)N.S  230  +23
CC1=C(Cl)[C@H](S)[C@@H](N)C1>>C=C1CC(N)C=C1Cl.S  273  +87
C[C@H]1NO[C@@H]1S>>CC1=CON1.S  275  +98
CSC(O)C#CCS>>C=C=C=C(O)SC.S  281  +85